Easiest reactions found, calculated (gas phase, no zero-point energy; reactants and products apart; closed-shell steps only; machine-learned potential)

reaction, barrier, reaction energy (kcal/mol)
O=C1NCN2C=C[SiH]1C2=O>>O=C1N2C=C[SiH]1C(O)=NC2,42.0 ± 0.8,7.9 ± 0.7
O=C1NCN2C=C[SiH]1C2=O>>C=NC(=O)[SiH]1CC=NC1=O,47.5 ± 0.8,6.8 ± 0.7
O=C1NCN2C=C[SiH]1C2=O>>O=C1N2C=C[Si]1=C(O)NC2,49.7 ± 0.7,25.9 ± 0.7
NC1C=C(F)S[SiH2]1>>N[SiH2]/C=C\C(F)=S,33.9 ± 0.5,-1.3 ± 0.5
NC1C=C(F)S[SiH2]1>>N/C=C\[C-](F)[S+]=[SiH2],46.1 ± 0.5,44.6 ± 0.5
NC1C=C(F)S[SiH2]1>>N/C([SiH3])=C/C(F)=S,51.9 ± 0.5,15.1 ± 0.5
NC1C=C(F)S[SiH2]1>>C=C(F)S[SiH2]C=N,72.0 ± 0.6,17.4 ± 0.5
NC1C=C(F)S[SiH2]1>>F[C@@H]1S[SiH2][C@H]2N[C@H]21,84.5 ± 0.5,7.4 ± 0.5
C[C@@H]1C[C@@H]2CC(=O)[C@@]21C>>C=C=O.CC1=CCC1C,52.9 ± 0.4,27.2 ± 0.4
C[C@@H]1C[C@@H]2CC(=O)[C@@]21C>>C[C@@H]1C[C@@H]2[C@@H](C=O)[C@]12C,74.1 ± 0.4,8.0 ± 0.4
C[C@@H](CF)[C@@H](C)ON>>C=C(C)C(C)ON.F,62.8 ± 0.6,10.7 ± 0.6
C[C@@H](CF)[C@@H](C)ON>>C=CC(C)CF.NO,64.6 ± 0.6,18.8 ± 0.6
C=CC(=C)C1CCC1=C>>C=C1CCC1C1=CCC1,45.6 ± 0.4,9.0 ± 0.4
C=CC(=C)C1CCC1=C>>C=CC(=C)[C@@]12CC[C@@H]1C2,74.7 ± 2.0,5.7 ± 0.4
C=CC(=C)C1CCC1=C>>C=C/C(C)=C1/CCC1=C,77.7 ± 0.4,-4.9 ± 0.4
CCCB(C)N=C(C)C>>C=C(C)NB(C)CCC,71.0 ± 0.6,-1.4 ± 0.6
CCCB(C)N=C(C)C>>CB1CCCC(C)(C)N1,89.5 ± 0.6,-22.6 ± 0.6
CCCB(C)N=C(C)C>>C.C=CB(C)N=C(C)C,94.2 ± 2.1,18.9 ± 0.6
CCCB(C)N=C(C)C>>C.C=C=NB(C)CCC,103.3 ± 0.6,27.6 ± 0.6
O=NC1=CCC1=S>>C=CC(=C=S)N=O,25.5 ± 2.1,-12.4 ± 2.1
O=NC1=CCC1=S>>[O-][N+]#CC1CC1=S,41.9 ± 2.1,4.5 ± 2.1
O=NC1=CCC1=S>>S=C1CC2ON=C12,45.0 ± 2.1,20.8 ± 2.1
O=NC1=CCC1=S>>O=N[C@@]12S[C@]13C[C@H]32,63.6 ± 2.1,61.5 ± 2.1
CCP(C[SiH3])C(C)CN>>CCPC(C)CN[SiH2]C,76.4 ± 0.6,-17.2 ± 0.6
CCP(C[SiH3])C(C)CN>>CCP1C[SiH2][C@@H](N)[C@@H]1C.[H][H],81.7 ± 0.7,12.7 ± 0.6
CCP(C[SiH3])C(C)CN>>CCP1C[SiH2]CC1C.N,85.7 ± 2.1,-12.7 ± 0.6
CCP(C[SiH3])C(C)CN>>CC/P=C/[SiH3].CCCN,90.5 ± 0.6,25.9 ± 0.6
C/N=C(/CS)C(S)CO>>C=O.CN/C(=C/S)CS,42.4 ± 0.6,17.9 ± 0.6
C/N=C(/CS)C(S)CO>>C=N/C(=C/CO)CS.S,56.0 ± 0.6,19.9 ± 0.6
C/N=C(/CS)C(S)CO>>CN[C@@]1(CS)S[C@H]1CO,58.6 ± 0.6,-3.1 ± 0.6
C/N=C(/CS)C(S)CO>>C=C(S)/C(CS)=N\C.O,63.9 ± 0.6,8.9 ± 0.6
C/N=C(/CS)C(S)CO>>C/N=C1/CS1.OCCS,72.5 ± 0.6,22.9 ± 0.6
C/N=C(/CS)C(S)CO>>C=NC(=C)C(S)CO.S,74.1 ± 2.1,19.5 ± 0.6
C/N=C(/CS)C(S)CO>>C=O.CN=C(CS)CS,90.5 ± 0.6,17.7 ± 0.6
C/N=C(/CS)C(S)CO>>C/N=C\C(S)CO.C=S,106.3 ± 0.6,29.7 ± 0.6
C=CC(=C)OC(Cl)SN>>NSC(Cl)OC1=CCC1,46.9 ± 0.7,9.0 ± 0.6
C=CC(=C)OC(Cl)SN>>C=C=CC.NSC(=O)Cl,55.7 ± 0.7,6.0 ± 0.6
C=CC(=C)OC(Cl)SN>>C=C[C@@]1(C)NS[C@@H](Cl)O1,55.9 ± 0.6,-14.5 ± 0.6
C=CC(=C)OC(Cl)SN>>C=C[C@@H]1CNS[C@@H](Cl)O1,66.0 ± 0.6,-3.5 ± 0.6
C=CC(=C)OC(Cl)SN>>C=C1CCNSC(Cl)O1,81.6 ± 0.6,-6.9 ± 0.6
C=CC(=S)C=S.CC(O)(F)CS>>CC(F)(CS)OC/C=C(\S)C=S,21.8 ± 0.8,-14.3 ± 0.8
C=CC(=S)C=S.CC(O)(F)CS>>C=C/C(S)=C\SSCC(C)(O)F,27.4 ± 0.9,-24.1 ± 0.8
C=CC(=S)C=S.CC(O)(F)CS>>C=C[C@@](S)(C=S)SC[C@@](C)(O)F,28.9 ± 0.8,-11.8 ± 0.8
C=CC(=S)C=S.CC(O)(F)CS>>C=CC(=S)[C@@H](S)O[C@](C)(F)CS,30.4 ± 0.8,-10.2 ± 0.8
C=CC(=S)C=S.CC(O)(F)CS>>C=CC(=S)[C@@H](S)O[C@@](C)(F)CS,35.1 ± 0.8,-8.4 ± 0.8
C=CC(=S)C=S.CC(O)(F)CS>>C=CC(=S)CSSCC(C)(O)F,36.4 ± 0.9,-30.8 ± 0.8
C[C@@H]1C=C=CS[C@@H]1/N=C/Cl>>CC(C=C=CS)/C=N\[C]Cl,41.3 ± 0.7,26.8 ± 0.7
C[C@@H]1C=C=CS[C@@H]1/N=C/Cl>>C[C@@H]1C=C(C=S)[C@@H]1/N=C/Cl,42.6 ± 0.7,-12.4 ± 0.7